[1,5] hydrogen shift, calculated (gas phase, electronic energies; closed-shell steps only; from a machine-learned potential)

barrier in eV
CC/C=C(/N)CN(C)O → CCCC(=[NH2+])CN(C)[O-]: 1.34 ± 0.03
N/C(=C/C#CF)CO → N/C(C=C=CF)=C\O: 1.63 ± 0.02
O=CC1=C(CO)C1 → O/C=C1/C/C1=C\O: 1.66 ± 0.01
CCC(O)(CS)C(=N)N=C=N → CCC(O)(CS)/C(N)=N/C#N: 2.28 ± 0.03
CC#CC(=S)C(Br)O[SiH3] → C=C=C=C(S)C(Br)O[SiH3]: 2.49 ± 0.03
NCC#CN=C=O → NC=C=C=NC=O: 3.02 ± 0.02